Loss of butadiene: 4 computed examples (electronic energies, gas phase; products apart; closed-shell steps only; from a machine-learned potential, ±0.4 kcal/mol)

barrier, reaction energy in kcal/mol
OC/C=C/C[SiH3]>>C=CC=C.O[SiH3]  60.6  -10.8
COC/C=C\C[SiH3]>>C=CC=C.CO[SiH3]  49.6  -9.3
C/C=C\C[SiH3]>>C=CC=C.[SiH4]  61.8  29.3
FC/C=C/C[SiH3]>>C=CC=C.F[SiH3]  52.1  -21.5